Easiest reactions found, calculated (gas phase, no zero-point energy; products apart; closed-shell steps only; from a machine-learned potential, ±0.6 kcal/mol)

From CCNC(=S)NC(N)=O

| product | barrier (kcal/mol) | reaction energy (kcal/mol) | kind |
|---|---|---|---|
| CCN/C(S)=N\C(N)=O | 33 | +12 | [1,3] hydrogen shift |
| CCN=C=S.N=C(N)O | 44 | +36 |  |
| CCNC(=N)S.N=C=O | 45 | +37 | loss of isocyanic acid |
| CC[NH2+]C(=S)/N=C(/N)[O-] | 57 | +25 | [1,3] hydrogen shift |
| CCNC(=S)N=C=O.N | 58 | +28 | loss of ammonia |
| CCNC(N)=S.N=C=O | 58 | +24 | loss of isocyanic acid |

---

From C#CCNC(=S)NCCl

| product | barrier (kcal/mol) | reaction energy (kcal/mol) | kind |
|---|---|---|---|
| C#CCNC1=NCS1.Cl | 35 | +27 | loss of hydrogen chloride |
| C#CCN/C(S)=N\CCl | 36 | +14 | [1,3] hydrogen shift |
| C=C=CSC(=N)NCCl | 36 | +5 | [3,3] sigmatropic shift |
| C#CC/N=C(\[S-])[NH2+]CCl | 46 | +28 | [1,3] hydrogen shift |
| ClCNC1=NCC=CS1 | 73 | -26 |  |

---

From COC(=O)NC(=S)NC#N

| product | barrier (kcal/mol) | reaction energy (kcal/mol) | kind |
|---|---|---|---|
| COC(=O)[NH2+]/C([S-])=N/C#N | 55 | +36 | [1,3] hydrogen shift |
| CO.N#CNC(=S)N=C=O | 59 | +33 | loss of methanol |
| COC(=O)N=C=S.N#CN | 64 | +24 |  |
| COC(N)=O.N#CN=C=S | 79 | +20 |  |
| COC(=O)NC(=S)N=C=N | 90 | +12 |  |